Computed reactions and their energies (electronic energies, gas phase; reactants and products apart; closed-shell steps only; machine-learned potential, ±0.6 kcal/mol)

product, reaction energy (kcal/mol)

C=CC1CCC(=O)N1
C=CC1CCC(O)=N1	12
C[C@@H]1[C@H]2CCC(=O)N12	19
C=CC(N)CC=C=O	36
C=C.O=C1CCC=N1	31
C=CC(CC)N=C=O	12
C1CC2CCC(=N2)O1	68

---

C[C@@H]1NNC[C@]1(F)ON
CC1=C(ON)CNN1.F	21
C[C-]1N[NH2+]CC1(F)ON	68
C.NOC1(F)C=NNC1	11
C[C@@]1(ON)NNC[C@@H]1F	5

---

C/C=C(\N)N(C)/C=C/N
C/C=C(\[NH-])[NH+](C)/C=C/N	39
C/C=C1\NC(N)CN1C	-14
C/C=C(\N)[NH+](C)/C=[C-]/N	59
C[C@@H]1[C@@H](N)[C@H]2N(C)[C@@]12N	18

---

CC[C@@]1(F)C(O)=C(C)C[C@H]1S
CC[C@]1(F)[C@H]2C[C@@H](C)[C@]1(O)S2	8
CCC1=C(S)CC(C)=C1O.F	10
C/C=C1\C(O)=C(C)CC1S.F	13
C=C.C[C@@H]1C[C@@H](S)C(F)=C1O	34
CCC(F)(C=S)C(O)=C(C)C	23
CCC(F)/C(O)=C(/C)CC=S	20
CCC1=C(S)C[C@H](C)[C@@]1(O)F	-6

---

CC(C)(O)C1C=CO1
CC(C)(O)/C=C/C=O	-25
C1=COC1.CC(C)=O	16
CC1(C)O[C@@H]2C[C@H]1O2	-6
C=C(C)C1C=CO1.O	17
C#C.CC(C)(O)C=O	16
CC1(C)C=COC1O	-27

---

CC(O)CNN.S=C1CC=NO1
CC(O)CN(N)C(=S)C/C=N\O	-20

---

CCC1=CCCNN1C
C=C/C(CC)=N/C.C=N	15
CC/C(CCC=N)=N\C	-12
CCC(/C=C\CN)=N\C	-7
C=N/C(=C\CCN)CC	-7
CC/C(CCC=N)=N/C	-11

---

C=C1C[C@@H](O)[C@@H]1OC
C=C(C)C(C=O)OC	-14
C=C(CC=O)COC	-12

---

C=C(/C=N\C)C1CONC1=C
C=C(/C=N\C)[C@@]12CON[C@@H]1C2	8

---

CN1N=CC1(F)CCl
C/N=N/C=C(/F)CCl	-9
C#N.C/N=C(\F)CCl	-27
C#N.C/N=C(/F)CCl	-24
C=NC(F)(C=N)CCl	-30

---

NC1SC(=O)O/C1=C/O
N.O=Cc1csc(=O)o1	6

---

CCC1(/C(CO)=C(/C)Cl)SS1
C=C(Cl)C(=C)C1(CC)SS1.O	13
C=C=C(CO)C1(CC)SS1.Cl	30
CCSC(=S)/C(CO)=C(/C)Cl	-2
CCC1([C@@]2([C@H](C)Cl)CO2)SS1	12
C=O.CCC1(/C=C(/C)Cl)SS1	20